Computed reactions, easiest found (gas phase, electronic energies; products apart; closed-shell steps only; machine-learned potential, ±0.5 kcal/mol)

reaction, barrier, reaction energy (kcal/mol)
C/C=C/C(N)ON >> CC/C=C/N.N=O  45.1  +29.1
C/C=C/C(N)ON >> C/C=C/C=N.NO  57.9  +14.3
C/C=C/C(N)ON >> C/C=C/[C-](N)O[NH3+]  70.7  +70.0
C/C=C/C(N)ON >> CC[C@@H]1NO[C@@H]1N  87.3  +3.1